[1,3] hydrogen shift, calculated (gas phase, no zero-point energy; closed-shell steps only; ±2 kJ/mol)

reaction energy, barrier in kJ/mol
OC1(S)N[SiH2]S1 → OC1([S-])[NH2+][SiH2]S1: 72, 137
CCCC/C(O)=N\CCC → CCCCC(=O)NCCC: -58, 152
CN/C(N)=C(/C)PC → C[NH2+]/C([NH-])=C(/C)PC: 128, 216
CC/C(O)=C(/[SiH3])CC → CCC(=O)C([SiH3])CC: -40, 218
C=C1C=C(N)SC(C)(CC)S1 → C=C1C=C([NH-])[SH+]C(C)(CC)S1: 227, 264
C[C@@]1([SiH2]C=O)C[C@@H]1N → C[C@@]1(/[SiH]=C/O)C[C@@H]1N: 114, 269
CC1=C(O)CNS1 → CC1SNCC1=O: -47, 275
C=CPC([SiH3])C(C)=O → C=CPC([SiH3])C(=C)O: 57, 291
C[C@@]1(Br)NC[C@@H]1C=O → CC1(Br)NC/C1=C\O: 43, 304
CC1(C)CCC(=O)C1CO → CC1(C)CC=C(O)C1CO: 52, 332